Isomers, calculated energies in eV (gas phase, electronic energies; best shapes found; from a machine-learned potential)

| isomer | energy |
|---|---|
| O=C1C=CCCC1 | 0.00 |
| OC1=CC=CCC1 | 0.46 ± 0.01 |
| OC1=CCCC=C1 | 0.54 ± 0.01 |
| C=CCC(=O)C=C | 1.10 ± 0.01 |
| C=CC/C=C\C=O | 1.28 ± 0.01 |
| C=C/C=C\C(=C)O | 1.29 ± 0.01 |
| C=CCCC=C=O | 1.30 ± 0.01 |
| OC1=C=CCCC1 | 2.22 ± 0.01 |
| C1=C2CCCC1O2 | 3.12 ± 0.01 |

| isomer | energy |
|---|---|
| C=C(NNC)C(O)=C=C=N | 0.00 |
| CNNC1=C(O)C(=C=N)C1 | 0.13 ± 0.03 |
| CN/[NH+]=C(\C)C([O-])=C=C=N | 0.18 ± 0.03 |
| CN/[NH+]=C1/CC([NH-])=C=C1O | 0.21 ± 0.03 |
| CN/[NH+]=C1\CC([NH-])=C=C1O | 0.23 ± 0.03 |

| isomer | energy |
|---|---|
| C/N=C(\O)C(Cl)NN=O | 0.00 |
| C/N=C(\O)C(Cl)/N=N/O | 0.14 ± 0.03 |
| C/N=C(\O)C(Cl)/N=[NH+]/[O-] | 0.58 ± 0.03 |
| C/N=C(O)/C(Cl)=N\NO | 0.63 ± 0.03 |

| isomer | energy |
|---|---|
| COC(Cl)(C#N)C#N | 0.00 |
| COC1=NC1(Cl)C#N | 0.86 ± 0.02 |
| N#CC1(Cl)[C]NCO1 | 0.95 ± 0.02 |
| COC1(C#N)N=C1Cl | 1.04 ± 0.02 |

| isomer | energy |
|---|---|
| O[C@]12C=CC[C@H](C1)OC2 | 0.00 |
| COC1CC=CC(=O)C1 | 0.00 |
| C=CC(C)C(=O)CC=O | 0.25 ± 0.02 |
| COC1C=C(O)C=CC1 | 0.52 ± 0.02 |
| COC1C=CC=C(O)C1 | 0.53 ± 0.02 |
| C=C(CCC=C=O)OC | 1.02 ± 0.02 |
| C=CCC(C=C=O)OC | 1.25 ± 0.02 |

| isomer | energy |
|---|---|
| O=C1CC=C(Br)C1 | 0.00 |
| C=C(Br)C(=C)C=O | 0.87 ± 0.02 |
| C=C(Br)C1CC1=O | 1.82 ± 0.02 |

| isomer | energy |
|---|---|
| C=C(CN)C(C)(NC)NC | 0.00 |
| CNC/C(CN)=C(/C)NC | 0.07 ± 0.03 |
| CN[C@]1(C)N(C)[C@]1(C)CN | 0.39 ± 0.03 |

| isomer | energy |
|---|---|
| NCOC(=S)CN | 0.00 |
| N/C=C(/S)OCN | 0.44 ± 0.02 |
| NCO[C@H]1S[C@H]1N | 0.45 ± 0.02 |

| isomer | energy |
|---|---|
| C/C=C(\[SiH3])C(CCC)=C(C)C | 0.00 |
| C=C(C)/C(CCC)=C(/[SiH3])CC | 0.08 ± 0.03 |
| CC[C@H]1C(=C(C)C)[C@]1([SiH3])CC | 0.55 ± 0.03 |

| isomer | energy |
|---|---|
| C[Si@H](F)[C@@H]1CS1 | 0.00 |
| C[SiH](F)CC=S | 0.01 ± 0.02 |
| C=C([SiH2]F)SC | 0.65 ± 0.02 |
| CS[C@H]1C[Si@H]1F | 1.27 ± 0.02 |